Computed activation energies (electronic energies, gas phase; closed-shell steps only)

Start: C[C@@H]1CPC2=N[C@@H]21
* C=CC.P=C1C=N1, barrier 52.1 ± 0.5 kcal/mol  (retro-[4+2] cycloaddition)
* C[C@@H]1CP=C2N[C@@H]21, barrier 53.4 ± 0.5 kcal/mol  ([1,3] hydrogen shift)
* CC1CN=C=PC1, barrier 59.6 ± 0.5 kcal/mol

---

Start: C[C@@H](O)OP[C@@H](C)S
* CC(O)O[PH2]1SC1C, barrier 30.4 ± 0.6 kcal/mol
* CC(S)PO.CC=O, barrier 49.1 ± 0.6 kcal/mol  (loss of acetaldehyde)
* C/C=P/OC(C)O.S, barrier 63.5 ± 0.6 kcal/mol  (loss of hydrogen sulfide)
* C/C=P\OC(C)O.S, barrier 65.2 ± 0.6 kcal/mol  (loss of hydrogen sulfide)
* C=CPOC(C)O.S, barrier 73.3 ± 2.1 kcal/mol  (loss of hydrogen sulfide)

---

Start: CC/C(F)=C(\C)C1(C)CO1
* CCC(F)/C(C)=C(/C)C=O, barrier 59.7 ± 2.1 kcal/mol